Loss of hydrogen fluoride, calculated reaction energy and barrier (electronic energies, gas phase; relative to the pair in contact; products in contact; closed-shell steps only; machine-learned potential, ±1.7 kJ/mol)

reaction energy, barrier in kJ/mol
- CC(=N)F.[Cl-] → CC#N.F.[Cl-]: -96, 119
- CC(=N)F.[BH4-] → CC#N.F.[BH4-]: -83, 119
- CC(C)(C)CC=N.[F-] → CC(C)(C)C.F.[C-]#N: -107, 189
- CC(C)(C)CC=N.[F-] → C=C(C)C.C=C[NH-].F: 88, 202
- N=CCF.[Cl-] → C=C=N.F.[Cl-]: -22, 297